Isomers by computed energy, kcal/mol (gas phase, no zero-point energy; best shapes found; machine-learned potential, ±0.7 kcal/mol)

C=C1NCCP(C)N1C < C=CCC(=N)N(C)PC < C=C(/N=C/C)N(C)PC ≈ C=C/N=C(/C)N(C)PC < C=CNC(=C)N(C)PC
0.0, 9.1, 16.4, 16.4, 20.2